Ring opening, calculated barrier and reaction energy (electronic energies, gas phase; machine-learned potential)

barrier, reaction energy in kJ/mol
CCC1=C(O)C(S)C1 | C=C(CC)/C(O)=C/S | 136 ± 2 | -39 ± 2
CC1CN=C(C=O)C=N1 | C=N/C(C=O)=C\N=C/C | 182 ± 3 | +77 ± 3
S=C1OCCC2=CCC12 | C=CC1=CC(=S)OCC1 | 119 ± 3 | -83 ± 3
C=C1NOC1(CC)NC | C=C(N[O-])/C(CC)=[NH+]/C | 126 ± 9 | +99 ± 9